Computed reactions, easiest found (electronic energies, gas phase; products apart)

# COC(=O)C(N)(O)CCC(=O)O
* COC(=O)C(=O)CCC(=O)O.N, ΔE = 11.9 ± 0.8 kcal/mol, activation energy 39.0 ± 0.8 kcal/mol  (loss of ammonia)
* COC(=O)C(=N)CCC(=O)O.O, ΔE = 10.1 ± 0.8 kcal/mol, activation energy 59.6 ± 0.8 kcal/mol  (loss of water)
* CCC(N)(O)C(=O)OC.O=C=O, ΔE = -5.2 ± 0.8 kcal/mol, activation energy 74.9 ± 0.8 kcal/mol  (loss of carbon dioxide)

# NCCC(N)(O)c1ccccc1
* N.NCCC(=O)c1ccccc1, ΔE = 4.1 ± 0.8 kcal/mol, activation energy 39.2 ± 0.8 kcal/mol  (loss of ammonia)
* N=C(CCN)c1ccccc1.O, ΔE = 10.2 ± 0.8 kcal/mol, activation energy 54.8 ± 0.8 kcal/mol  (loss of water)
* CCN.NC(=O)c1ccccc1, ΔE = -2.7 ± 0.8 kcal/mol, activation energy 78.8 ± 0.8 kcal/mol
* N.NC/C=C(\O)c1ccccc1, ΔE = 11.3 ± 0.8 kcal/mol, activation energy 80.6 ± 0.9 kcal/mol  (loss of ammonia)
* N=C(O)CCN.c1ccccc1, ΔE = 9.7 ± 0.8 kcal/mol, activation energy 87.9 ± 0.8 kcal/mol

# CC(=O)NCC(N)(O)B(O)O
* CC(=O)NCC(=O)B(O)O.N, ΔE = 11.1 ± 0.8 kcal/mol, activation energy 42.8 ± 0.8 kcal/mol  (loss of ammonia)
* CC(=O)NCC(=N)B(O)O.O, ΔE = 14.6 ± 0.8 kcal/mol, activation energy 50.4 ± 0.8 kcal/mol  (loss of water)
* C=C(O)NCC(N)(O)B(O)O, ΔE = 25.4 ± 0.8 kcal/mol, activation energy 72.0 ± 0.8 kcal/mol  ([1,3] hydrogen shift)
* CC(=O)NCC(N)=O.OBO, ΔE = 4.3 ± 0.8 kcal/mol, activation energy 81.8 ± 0.8 kcal/mol
* CNC(C)=O.NC(=O)B(O)O, ΔE = -1.4 ± 0.8 kcal/mol, activation energy 84.6 ± 0.8 kcal/mol
* C.NC(O)(CN=C=O)B(O)O, ΔE = 19.8 ± 0.8 kcal/mol, activation energy 93.2 ± 0.8 kcal/mol  (loss of methane)

# C#CCC(C)(N)O
* C#CCC(C)=O.N, ΔE = 9.8 ± 0.5 kcal/mol, activation energy 40.5 ± 0.5 kcal/mol  (loss of ammonia)
* C=C=C.CC(=N)O, ΔE = 10.2 ± 0.5 kcal/mol, activation energy 52.2 ± 0.5 kcal/mol
* C#C/C=C(/C)N.O, ΔE = 8.9 ± 0.5 kcal/mol, activation energy 54.7 ± 0.5 kcal/mol  (loss of water)
* C#CCC(C)=N.O, ΔE = 13.9 ± 0.5 kcal/mol, activation energy 55.5 ± 0.5 kcal/mol  (loss of water)
* C=C1CC(C)(N)O1, ΔE = -10.8 ± 0.5 kcal/mol, activation energy 78.8 ± 0.6 kcal/mol

# CSC(N)(O)CP(C)C
* CP(C)CC(N)=O.CS, ΔE = -3.5 ± 0.6 kcal/mol, activation energy 32.5 ± 0.6 kcal/mol  (loss of methanethiol)
* CSC(=O)CP(C)C.N, ΔE = -2.0 ± 0.6 kcal/mol, activation energy 35.6 ± 0.6 kcal/mol  (loss of ammonia)
* CSC(=N)CP(C)C.O, ΔE = 6.9 ± 0.6 kcal/mol, activation energy 51.3 ± 0.6 kcal/mol  (loss of water)
* CS/C(N)=C/P(C)C.O, ΔE = 11.7 ± 0.6 kcal/mol, activation energy 51.6 ± 0.6 kcal/mol  (loss of water)
* CS/C(N)=C\P(C)C.O, ΔE = 14.8 ± 0.6 kcal/mol, activation energy 54.3 ± 0.6 kcal/mol  (loss of water)
* CS/C(O)=C/P(C)C.N, ΔE = 18.8 ± 0.6 kcal/mol, activation energy 62.3 ± 0.6 kcal/mol  (loss of ammonia)
* C[NH2+]C(O)([S-])CP(C)C, ΔE = 14.4 ± 0.6 kcal/mol, activation energy 71.4 ± 0.6 kcal/mol  ([1,3] shift of a group)

# C#CCC(N)(O)CS(C)(=O)=O
* C#CCC(N)=O.C=S(C)(=O)O, ΔE = 45.0 ± 0.8 kcal/mol, activation energy 43.2 ± 0.8 kcal/mol
* C#CCC(=O)CS(C)(=O)=O.N, ΔE = 10.7 ± 0.8 kcal/mol, activation energy 43.2 ± 0.8 kcal/mol  (loss of ammonia)
* C#CCC(=N)CS(C)(=O)=O.O, ΔE = 15.0 ± 0.8 kcal/mol, activation energy 55.9 ± 0.8 kcal/mol  (loss of water)
* C#CCC(N)(O)C=S(C)(=O)O, ΔE = 46.3 ± 0.8 kcal/mol, activation energy 64.5 ± 0.8 kcal/mol  ([1,3] hydrogen shift)
* CS(=O)CC(N)(O)C=C=CO, ΔE = 14.6 ± 0.8 kcal/mol, activation energy 107.2 ± 0.8 kcal/mol

# NC(O)(CCO)COC(F)(F)F
* N.O=C(CCO)COC(F)(F)F, ΔE = 9.0 ± 0.8 kcal/mol, activation energy 40.3 ± 0.8 kcal/mol  (loss of ammonia)
* N=C(CCO)COC(F)(F)F.O, ΔE = 12.3 ± 0.8 kcal/mol, activation energy 55.0 ± 0.8 kcal/mol  (loss of water)
* C=CC(N)(O)COC(F)(F)F.O, ΔE = 12.2 ± 0.8 kcal/mol, activation energy 72.4 ± 0.8 kcal/mol  (loss of water)
* CCO.NC(=O)COC(F)(F)F, ΔE = -0.8 ± 0.8 kcal/mol, activation energy 82.4 ± 0.8 kcal/mol  (loss of ethanol)

# CS(=O)CC(N)(O)CO
* CS(=O)CC(=O)CO.N, ΔE = 9.4 ± 0.6 kcal/mol, activation energy 35.8 ± 0.6 kcal/mol  (loss of ammonia)
* NC(=O)CO.[CH2-][S+](C)O, ΔE = 29.6 ± 0.6 kcal/mol, activation energy 41.1 ± 0.6 kcal/mol
* [CH2-][S+](O)CC(N)(O)CO, ΔE = 32.8 ± 0.6 kcal/mol, activation energy 54.1 ± 0.6 kcal/mol  ([1,3] hydrogen shift)
* C[S+](O)[CH-]C(N)(O)CO, ΔE = 30.9 ± 0.6 kcal/mol, activation energy 54.5 ± 0.6 kcal/mol  ([1,3] hydrogen shift)
* N=C(O)CO.[CH2-][S+](C)O, ΔE = 42.3 ± 0.6 kcal/mol, activation energy 56.1 ± 0.6 kcal/mol
* CSO.NC1(CO)CO1, ΔE = 34.9 ± 0.6 kcal/mol, activation energy 68.7 ± 0.7 kcal/mol

# NCC(N)(O)CCF
* N.NCC(=O)CCF, ΔE = 10.0 ± 0.6 kcal/mol, activation energy 36.8 ± 0.6 kcal/mol  (loss of ammonia)
* N=C(CN)CCF.O, ΔE = 16.4 ± 0.6 kcal/mol, activation energy 52.9 ± 0.6 kcal/mol  (loss of water)
* N/C=C(\N)CCF.O, ΔE = 14.4 ± 0.6 kcal/mol, activation energy 54.5 ± 0.6 kcal/mol  (loss of water)
* C=CC(N)(O)CN.F, ΔE = 12.7 ± 0.6 kcal/mol, activation energy 64.1 ± 0.6 kcal/mol  (loss of hydrogen fluoride)
* CCF.NCC(N)=O, ΔE = -1.8 ± 0.6 kcal/mol, activation energy 73.0 ± 0.6 kcal/mol

# CC(N)(O)[SiH3]
* CC(=O)[SiH3].N, ΔE = 9.3 ± 0.3 kcal/mol, activation energy 40.8 ± 0.4 kcal/mol  (loss of ammonia)
* CC(=N)[SiH3].O, ΔE = 10.0 ± 0.4 kcal/mol, activation energy 52.8 ± 0.3 kcal/mol  (loss of water)
* CC(N)=[SiH2].O, ΔE = 29.1 ± 0.4 kcal/mol, activation energy 60.1 ± 0.4 kcal/mol  (loss of water)

# CC(C)CC(N)(O)C(C)C
* CC(C)CC(=N)C(C)C.O, ΔE = 9.0 ± 0.7 kcal/mol, activation energy 50.4 ± 0.7 kcal/mol  (loss of water)
* C=C(C)C.CC(C)[C-]([NH3+])O, ΔE = 85.1 ± 0.7 kcal/mol, activation energy 91.8 ± 0.8 kcal/mol
* CC(C)CC(=N)O.CCC, ΔE = 5.8 ± 0.7 kcal/mol, activation energy 91.9 ± 0.7 kcal/mol
* CC(C)C.CC(C)C(=N)O, ΔE = 5.2 ± 0.7 kcal/mol, activation energy 99.2 ± 0.7 kcal/mol

# CC(N)(O)CC(=O)O
* C=C(O)O.CC(N)=O, ΔE = 26.7 ± 0.6 kcal/mol, activation energy 38.2 ± 0.6 kcal/mol
* CC(=O)CC(=O)O.N, ΔE = 11.4 ± 0.6 kcal/mol, activation energy 40.9 ± 0.6 kcal/mol  (loss of ammonia)
* CC(=N)CC(=O)O.O, ΔE = 13.5 ± 0.6 kcal/mol, activation energy 58.2 ± 0.6 kcal/mol  (loss of water)
* CC1(N)CC(=O)O1.O, ΔE = 20.5 ± 0.6 kcal/mol, activation energy 63.4 ± 0.6 kcal/mol  (loss of water)
* C/C(O)=C\C(=O)O.N, ΔE = 16.3 ± 0.6 kcal/mol, activation energy 66.3 ± 0.6 kcal/mol  (loss of ammonia)
* CC(N)(O)C=C(O)O, ΔE = 29.8 ± 0.6 kcal/mol, activation energy 77.2 ± 0.6 kcal/mol  ([1,3] hydrogen shift)
* C.NC(=O)CC(=O)O, ΔE = -2.1 ± 0.6 kcal/mol, activation energy 81.3 ± 0.6 kcal/mol  (loss of methane)